Easiest reactions found, calculated (gas phase, electronic energies; reactants and products apart; closed-shell steps only; ±0.5 kcal/mol)

reaction, barrier, reaction energy (kcal/mol)
C[C@H]1OCNC[C@H]1O >> C=NC[C@@H](O)[C@@H](C)O  70.5  12.6
C[C@H]1OCNC[C@H]1O >> C=CC(O)CNCO  77.8  15.1
C[C@H]1OCNC[C@H]1O >> CC1C=CNCO1.O  79.1  11.9
C[C@H]1OCNC[C@H]1O >> C/C=C(/O)CNCO  94.8  11.5
C[C@H]1OCNC[C@H]1O >> CCOCNCC=O  98.2  17.4
BC.C=C(C)CCl >> CBC(C)(C)CCl  -4.3  -32.3
BC.C=C(C)CCl >> BC(Cl)C(=C)C.C  31.9  -2.5
BC.C=C(C)CCl >> B.CC1(CCl)CC1  44.9  17.4
CC(=O)CCl.Cl >> CC(O)(Cl)CCl  23.3  -10.9
CC(=O)CCl.Cl >> C.O=C(Cl)CCl  57.4  0.0
CC(=O)CCl.Cl >> CC(=O)Cl.CCl  57.9  -2.1